Isomers, calculated energies in kcal/mol (electronic energies, gas phase; best shapes found; from a machine-learned potential)

C#CC1(CC=C)CCC=N1  0.0
C#C/C(=C\C=C)CCC=N  7.5 ± 0.7
C=CCC1=C=CN=CCC1  15.2 ± 0.7
N=CCCC1=C=CCC=C1  19.5 ± 0.7

CS(=O)Cc1ccncc1  0.0
O=S1CC2=CCN=CC2C1  16.9 ± 0.7
[CH2-][S+](O)Cc1ccncc1  29.3 ± 0.7

CC(=O)CNC(=O)NCC(=O)O  0.0
CC(=O)CNC1(O)NCC(=O)O1  20.6 ± 0.8
CC(=O)C[NH2+]/C([O-])=N/CC(=O)O  32.0 ± 0.8
CC(=O)C/N=C(\[O-])[NH2+]CC(=O)O  33.4 ± 0.8

N#CNC(=O)NCN  0.0
N#CN/C(O)=N/CN  11.3 ± 0.6
N#CNC(=N)OCN  14.2 ± 0.6
N#CN/C(O)=N\CN  17.5 ± 0.6
N#C/N=C(\[O-])[NH2+]CN  20.1 ± 0.6
N#CN/C([O-])=N/C[NH3+]  34.5 ± 0.6

O=C(O)NC(=O)NC(F)(F)F  0.0
O=C(O)/N=C(/O)NC(F)(F)F  9.9 ± 0.8
O=C(O)N/C(O)=N\C(F)(F)F  12.5 ± 0.8
N=C(NC(F)(F)F)OC(=O)O  22.6 ± 0.8

C[C@H]1C[C@@H](N)CB1Cl  0.0
C=CC(N)CB(C)Cl  12.6 ± 0.6
CB(Cl)[C@@H]1C[C@@H](N)C1  16.6 ± 0.6
CB1C[C@H](N)C[C@H]1Cl  24.0 ± 0.6
CBCC(N)/C=C\Cl  52.1 ± 0.6
C=B[C@H](Cl)C[C@H](C)N  68.3 ± 0.6

C[C@H]1C(=O)OC(=O)N(N)[C@@H]1O  0.0
CC(C=O)C(=O)OC(=O)NN  12.1 ± 0.8
C[C@H]1C(=O)O/C(=N/N)O[C@@H]1O  23.2 ± 0.8
CC(C=O)C(=O)O/C(O)=N/N  25.7 ± 0.8
CC1=C(O)O/C(=N/N)OC1O  39.9 ± 0.8

C/C=C/C1OC(=O)C1=O  0.0
CC1CC(=O)C(=C=O)O1  2.4 ± 0.4
CC1OC(=C=O)CC1=O  10.0 ± 0.4
CC(=O)C1=COC=CO1  12.0 ± 0.4
C=C[C@H]1O[C@H]1C(=O)C=O  28.0 ± 0.4
C[C@H]1OC(=C=O)[C@@H]2O[C@H]12  34.3 ± 0.4
C=C[C@H]1O[C@H]1C(O)=C=O  45.3 ± 0.4

C=C(C)NC(=O)NC  0.0
C=C(C)/N=C(/O)NC  13.8 ± 0.6
C=C(C)N/C(O)=N\C  17.1 ± 0.6
C/N=C(\[O-])[NH+]=C(C)C  24.0 ± 0.6
C=C(C)/N=C(\[O-])[NH2+]C  30.2 ± 0.6
C=C(C)[NH2+]/C([O-])=N/C  37.9 ± 0.6

O=C(NCl)NC(F)F  0.0
O/C(=N/Cl)NC(F)F  7.8 ± 0.6
O/C(=N/C(F)F)NCl  15.9 ± 0.6